Lowest calculated barriers found (gas phase, no zero-point energy; products apart; ±0.6 kcal/mol)

# CS(=O)(=O)C/C=C/C(=O)N=[N+]=[N-]
1. CS(=O)(=O)C/C=C/c1nnno1; ΔE = 12.8 kcal/mol, activation energy 19.7 kcal/mol
2. CS(=O)(=O)C/C=C/N=C=O.N#N; ΔE = -54.0 kcal/mol, activation energy 31.5 kcal/mol
3. CS(=O)(=O)CC(C=C=O)N=[N+]=[N-]; ΔE = 20.0 kcal/mol, activation energy 46.8 kcal/mol
4. CS(=O)(=O)CC=C=C=O.[N-]=[N+]=N; ΔE = 50.9 kcal/mol, activation energy 62.1 kcal/mol

---

# [N-]=[N+]=NC(=O)/C=C/CBr
1. BrC/C=C/c1nnno1; ΔE = 13.2 kcal/mol, activation energy 18.4 kcal/mol
2. N#N.O=C=N/C=C/CBr; ΔE = -53.8 kcal/mol, activation energy 32.1 kcal/mol
3. O=C=C=CCBr.[N-]=[N+]=N; ΔE = 50.1 kcal/mol, activation energy 64.7 kcal/mol
4. [N-]=[N+]=N/C(O)=C\C=C\Br; ΔE = 18.4 kcal/mol, activation energy 90.8 kcal/mol

---

# C/C=C\N[N+](=O)[O-]
1. C/C=C\N=[N+](/[O-])O; ΔE = 5.0 kcal/mol, activation energy 35.6 kcal/mol
2. CC(C=N)ON=O; ΔE = -14.0 kcal/mol, activation energy 37.7 kcal/mol
3. CC=C=N.O=NO; ΔE = 8.3 kcal/mol, activation energy 62.8 kcal/mol

---

# C=CC/C=C/CS(C)=O
1. C=CC/C=C/[CH-][S+](C)O; ΔE = 24.2 kcal/mol, activation energy 49.0 kcal/mol
2. C=CC/C=C/C[S+]([CH2-])O; ΔE = 28.8 kcal/mol, activation energy 50.7 kcal/mol
3. C=C/C=C/C=C.CSO; ΔE = 11.9 kcal/mol, activation energy 59.1 kcal/mol
4. CC1CC1/C=C/S(C)=O; ΔE = 3.5 kcal/mol, activation energy 64.8 kcal/mol
5. C#CCS(C)=O.C=CC; ΔE = 36.8 kcal/mol, activation energy 71.8 kcal/mol
6. C#C.C=CCCS(C)=O; ΔE = 40.2 kcal/mol, activation energy 73.0 kcal/mol
7. C=CCC1C[CH-][S+](C)O1; ΔE = 27.0 kcal/mol, activation energy 90.2 kcal/mol
8. C#CCC=C.[CH2-][S+](C)O; ΔE = 64.6 kcal/mol, activation energy 97.7 kcal/mol